Loss of methanethiol, calculated barrier and reaction energy (electronic energies, gas phase; products apart; closed-shell steps only; machine-learned potential)

(barrier, reaction energy; kcal/mol)
- CSC(O)CON → CS.NOCC=O: 50 ± 1, 17 ± 1
- C/C=C/C(O)(CS)C(C)=O → C/C=C/C(=O)C(C)=O.CS: 91 ± 1, 13 ± 1
- C/C=C(\CSC)NC → C/N=C1/CC1C.CS: 75 ± 1, 41 ± 1
- C=C1CC(N)(N)/C1=C(/C)SC → C=C=C1C(=C)CC1(N)N.CS: 81 ± 1, 38 ± 1
- CC/C(=C(/C)SC)C(C)(C)F → C=C=C(CC)C(C)(C)F.CS: 80 ± 1, 31 ± 1
- CSC(N)C(O)=C=C=O → CS.N=CC(O)=C=C=O: 54 ± 2, 19 ± 1
- C/N=C(/C)C(O)CS → C=N/C(C)=C/O.CS: 74 ± 2, 22 ± 1
- CC/C(C)=C\SCS → C/C=C(\C)C=S.CS: 56 ± 1, 16 ± 1
- CS[C@H](C)CC#C[C@@H](C)F → C/C=C/C#CC(C)F.CS: 73 ± 1, 21 ± 1
- CCC(O)(CS)CBr → CCC(=O)CBr.CS: 86 ± 1, 13 ± 1